Calculated start, saddle point and product (electronic energies, gas phase; ±4 kJ/mol)

FC(F)COCc1ccccc1 → C=C1C=CC=CC1.O=CC(F)F

Reactant (Å):
C 1.7 -1.0 -0.8
O 1.8 0.4 -0.9
C 0.5 1.0 -1.0
C 1.7 -1.7 -2.1
F 0.4 -1.5 -2.7
F 1.8 -3.0 -2.0
C -0.4 0.8 0.2
C -1.5 0.0 0.1
C -2.3 -0.2 1.3
C -1.9 0.4 2.5
C -0.8 1.2 2.5
C -0.0 1.4 1.4
H 2.7 -1.3 -0.3
H 0.9 -1.4 -0.2
H 0.7 2.1 -1.2
H -0.0 0.7 -1.9
H 2.4 -1.3 -2.9
H -1.8 -0.4 -0.8
H -3.2 -0.8 1.2
H -2.5 0.3 3.3
H -0.5 1.7 3.5
H 0.9 2.0 1.4

Transition state (Å), 259 kJ/mol above it:
C 1.4 -1.0 -0.8
O 1.8 0.2 -1.2
C 0.3 1.7 -1.1
C 1.0 -2.0 -1.9
F 0.1 -1.4 -2.8
F 0.4 -3.0 -1.3
C -0.3 1.2 0.0
C -0.9 -0.1 -0.0
C -1.6 -0.6 1.2
C -1.3 0.0 2.4
C -0.5 1.2 2.4
C 0.0 1.8 1.3
H 1.8 -1.5 0.1
H 0.1 -0.8 -0.2
H 1.0 2.5 -1.1
H -0.0 1.3 -2.1
H 1.9 -2.3 -2.5
H -1.4 -0.3 -1.0
H -2.2 -1.5 1.1
H -1.7 -0.4 3.3
H -0.2 1.6 3.4
H 0.6 2.7 1.4

Product (Å), at 160 kJ/mol:
C 2.6 -0.3 -1.1
O 3.7 0.2 -1.4
C -0.4 1.7 -1.1
C 2.1 -1.5 -1.9
F 0.9 -1.1 -2.5
F 1.8 -2.5 -1.0
C -0.7 0.9 0.0
C -1.4 -0.4 -0.1
C -2.1 -0.8 1.2
C -1.7 -0.3 2.4
C -0.7 0.8 2.4
C -0.2 1.3 1.3
H 2.0 -0.0 -0.2
H -0.6 -1.2 -0.3
H 0.1 2.6 -1.0
H -0.8 1.4 -2.1
H 2.8 -1.9 -2.6
H -2.0 -0.4 -0.9
H -2.8 -1.6 1.1
H -2.2 -0.6 3.3
H -0.4 1.1 3.4
H 0.5 2.2 1.4

Changing bonds at start, saddle and product (Å; atoms numbered as listed): C1–H14 1.09, 1.39, 3.44; O2–C3 1.43, 2.13, 4.33; C8–H14 2.82, 1.33, 1.10